Calculated reaction energies (electronic energies, gas phase; products apart; closed-shell steps only; ±0.6 kcal/mol)

**C=C[C@@](N)(CC)[C@@H](C)ON=C**
  C#N.C=C[C@@](N)(CC)[C@@H](C)O   ΔE = -25.8 kcal/mol
  C=CC(N)(C=C)CC.CN=O   ΔE = +33.0 kcal/mol

---

**CCC(Cl)C(C)=C=CO**
  CCC(Cl)/C(C)=C/C=O   ΔE = -23.2 kcal/mol
  C/C=C/C(C)=C=CO.Cl   ΔE = +15.2 kcal/mol
  CCC(Cl)/C(C)=C\C=O   ΔE = -22.6 kcal/mol
  C[C@@]1(/C=C/O)CC[C@H]1Cl   ΔE = -9.9 kcal/mol
  CC/C=C(/C)C#CO.Cl   ΔE = +24.2 kcal/mol
  C/C=C/Cl.CC#CCO   ΔE = +28.0 kcal/mol
  CC(=C=CO)C(C)CCl   ΔE = 0.0 kcal/mol
  C.CCC(Cl)C#CC=O   ΔE = +16.9 kcal/mol

---

**FC/C=N/SC#CCl**
  N#CCF.S=C=CCl   ΔE = -13.4 kcal/mol
  F/C=C/NSC#CCl   ΔE = +7.8 kcal/mol
  C=C=NSC#CCl.F   ΔE = +20.4 kcal/mol